Easiest reactions found, calculated (gas phase, electronic energies; relative to separate molecules; products apart, ions in contact; closed-shell steps only; from a machine-learned potential)

{
 "reactant": "C#C/C(ON)=C1\\CO1",
 "reactions_kcal_mol": [
  {
   "product": "NOC(=C=O)C1=CC1",
   "barrier": 36,
   "reaction_energy": -11,
   "error": 1
  },
  {
   "product": "C=C=C=C1CO1.N=O",
   "barrier": 54,
   "reaction_energy": 28,
   "error": 1
  }
 ]
}

{
 "reactant": "CC(C)(C)/C=C1/C=CC=[S+]1",
 "reactions_kcal_mol": [
  {
   "product": "C[C+](C)C(C)c1cccs1",
   "barrier": 21,
   "reaction_energy": 16,
   "error": 1,
   "type": "[1,2] shift of a group"
  },
  {
   "product": "C[C+](C)CCc1cccs1",
   "barrier": 37,
   "reaction_energy": 14,
   "error": 1
  }
 ]
}

{
 "reactant": "CC(P)=C=O.N=C(F)N=C=S",
 "reactions_kcal_mol": [
  {
   "product": "CC1(P)C(=O)NC(F)=NC1=S",
   "barrier": 19,
   "reaction_energy": -42,
   "error": 1,
   "type": "[4+2] cycloaddition"
  },
  {
   "product": "CC(=C=O)PN/C(F)=N\\C=S",
   "barrier": 29,
   "reaction_energy": -16,
   "error": 1,
   "type": "addition"
  },
  {
   "product": "CC(=P)C(=O)C(=S)NC(=N)F",
   "barrier": 33,
   "reaction_energy": -20,
   "error": 1,
   "type": "addition"
  }
 ]
}

{
 "reactant": "C=C=C(C=C)OC=C",
 "reactions_kcal_mol": [
  {
   "product": "C=CC#CCCC=O",
   "barrier": 32,
   "reaction_energy": -19,
   "error": 1,
   "type": "[3,3] sigmatropic shift"
  },
  {
   "product": "C=COC1=CCC1=C",
   "barrier": 35,
   "reaction_energy": -7,
   "error": 1,
   "type": "ring closure (ring of 4)"
  },
  {
   "product": "C=C=C=CCCC=O",
   "barrier": 41,
   "reaction_energy": -8,
   "error": 1,
   "type": "[3,3] sigmatropic shift"
  },
  {
   "product": "C#C/C(=C\\C)OC=C",
   "barrier": 46,
   "reaction_energy": 0,
   "error": 1,
   "type": "[1,5] hydrogen shift"
  },
  {
   "product": "C#C.C=CC(=O)C=C",
   "barrier": 58,
   "reaction_energy": 8,
   "error": 1,
   "type": "loss of acetylene"
  }
 ]
}

{
 "reactant": "C[C@H](O)[C@@](C)(O)[C@@H](C)S",
 "reactions_kcal_mol": [
  {
   "product": "C=C[C@](C)(O)[C@H](C)O.S",
   "barrier": 67,
   "reaction_energy": 24,
   "error": 1,
   "type": "loss of hydrogen sulfide"
  },
  {
   "product": "C=C[C@@](C)(O)[C@@H](C)S.O",
   "barrier": 71,
   "reaction_energy": 16,
   "error": 1,
   "type": "loss of water"
  },
  {
   "product": "C=C([C@H](C)O)[C@@H](C)S.O",
   "barrier": 74,
   "reaction_energy": 18,
   "error": 1,
   "type": "loss of water"
  },
  {
   "product": "C/C(S)=C(/C)C(C)O.O",
   "barrier": 76,
   "reaction_energy": 16,
   "error": 1,
   "type": "loss of water"
  },
  {
   "product": "C/C(O)=C(/C)C(C)S.O",
   "barrier": 77,
   "reaction_energy": 13,
   "error": 1,
   "type": "loss of water"
  },
  {
   "product": "CC(=O)C(C)O.CCS",
   "barrier": 90,
   "reaction_energy": 11,
   "error": 1
  },
  {
   "product": "CC=O.C[C@H](O)[C@@H](C)S",
   "barrier": 93,
   "reaction_energy": 17,
   "error": 1,
   "type": "loss of acetaldehyde"
  }
 ]
}

{
 "reactant": "C=C/C=C/C(=O)OC.[CH2-][S+](C)C",
 "reactions_kcal_mol": [
  {
   "product": "CO/C([O-])=C/C=C/CC[S+](C)C",
   "barrier": 19,
   "reaction_energy": -9,
   "error": 1,
   "type": "addition"
  },
  {
   "product": "C=C=C/C=C(\\[O-])OC.C[S+](C)C",
   "barrier": 29,
   "reaction_energy": 15,
   "error": 1,
   "type": "hydrogen transfer between molecules"
  }
 ]
}

{
 "reactant": "[BH2-]1C2C3CC(O3)[S+]12",
 "reactions_kcal_mol": [
  {
   "product": "BS/C=C\\CC=O",
   "barrier": 32,
   "reaction_energy": -26,
   "error": 1
  },
  {
   "product": "C=C[S+]1[BH2-]C1C=O",
   "barrier": 52,
   "reaction_energy": -9,
   "error": 2
  },
  {
   "product": "BSC(O)CC#C",
   "barrier": 74,
   "reaction_energy": -4,
   "error": 1
  },
  {
   "product": "B[C@@H]1S[C]C[C@@H]1O",
   "barrier": 75,
   "reaction_energy": 29,
   "error": 1
  },
  {
   "product": "S/[BH-]=C/C1CC=[O+]1",
   "barrier": 79,
   "reaction_energy": 38,
   "error": 2
  }
 ]
}

{
 "reactant": "ONC1([SiH3])C=CCS1",
 "reactions_kcal_mol": [
  {
   "product": "N=C1C=CCS1.O[SiH3]",
   "barrier": 32,
   "reaction_energy": -56,
   "error": 1
  },
  {
   "product": "O/N=C([SiH3])/C=C\\CS",
   "barrier": 41,
   "reaction_energy": 5,
   "error": 1
  },
  {
   "product": "ONC1C=CCS[SiH2]1",
   "barrier": 42,
   "reaction_energy": -18,
   "error": 1
  },
  {
   "product": "N=O.[SiH3]C1=CCCS1",
   "barrier": 50,
   "reaction_energy": 26,
   "error": 2
  },
  {
   "product": "ONc1cccs1.[SiH4]",
   "barrier": 57,
   "reaction_energy": 13,
   "error": 1
  },
  {
   "product": "N=C([SiH3])/C=C\\CSO",
   "barrier": 67,
   "reaction_energy": -10,
   "error": 2
  },
  {
   "product": "[SiH3][C@@]12NO[C@@H]1CCS2",
   "barrier": 75,
   "reaction_energy": 8,
   "error": 1
  },
  {
   "product": "NOC1C=C([SiH3])SC1",
   "barrier": 89,
   "reaction_energy": 1,
   "error": 2
  }
 ]
}